Computed reactions and their energies (electronic energies, gas phase; reactants and products apart; machine-learned potential, ±4 kJ/mol)

Start: NC1N([Si](N)(N)O)C12OOO2

| product | reaction energy (kJ/mol) | kind |
|---|---|---|
| N=C/C(=N/[Si](N)(N)O)OOO | -133 |  |

Start: BOC1(C)CO1.F/C=C(/F)CCl

| product | reaction energy (kJ/mol) | kind |
|---|---|---|
| C[C@]1(OB[C@@H](F)[C@@H](F)CCl)CO1 | -147 | addition |
| C[C@]1(OB[C@](F)(CF)CCl)CO1 | -149 | addition |
| C[C@]1(OB[C@H](F)[C@H](F)CCl)CO1 | -150 | addition |

Start: c1coc(-c2ccc(C3CO3)[nH]2)c1

| product | reaction energy (kJ/mol) | kind |
|---|---|---|
| O=CCc1ccc(-c2ccco2)[nH]1 | -90 |  |
| C1=C[C@H](c2ccco2)N=C1[C@@H]1CO1 | +80 | [1,5] hydrogen shift |
| CC(=O)c1ccc(-c2ccco2)[nH]1 | -145 |  |
| O=C/C=C1\CC=C(c2ccco2)N1 | -40 |  |

Start: CC(C)CCBr.O[C]C1=NS1

| product | reaction energy (kJ/mol) | kind |
|---|---|---|
| C[C@H](CCBr)C[C@@H](O)C1=NS1 | -283 | addition |
| Br.CC(C)C/C=C(\O)C1=NS1 | -236 |  |

Start: CC/C(O)=C/C(O)=C/F

| product | reaction energy (kJ/mol) | kind |
|---|---|---|
| CCC(=O)/C=C(/O)CF | -42 | [1,5] hydrogen shift |

Start: CC(C)(C)C1C=C[NH+]=C1CCO

| product | reaction energy (kJ/mol) | kind |
|---|---|---|
| CC(C)(C)C1(CCO)C=CC=[NH+]1 | +16 | [1,5] shift of a group |